Calculated barriers (gas phase, electronic energies; relative to separate molecules; closed-shell steps only)

{"reactant": "CCOC1(CC)CCC2=C1C2", "reactions_kcal_mol": [{"product": "CC.CCOC1=C2C=C2CC1", "barrier": 77.8, "error": 2.0, "type": "loss of ethane"}]}


{"reactant": "CO/C=N/OC", "reactions_kcal_mol": [{"product": "CON(C)C=O", "barrier": 58.7, "error": 0.4, "type": "[1,3] shift of a group"}]}


{"reactant": "CC(=O)O.COC(=O)/C=C/C(F)F", "reactions_kcal_mol": [{"product": "COC(=O)C(CC(F)F)OC(C)=O", "barrier": 37.6, "error": 0.9, "type": "addition"}, {"product": "C=C(O)OC(O)(/C=C/C(F)F)OC", "barrier": 46.2, "error": 0.9, "type": "addition"}, {"product": "COC(=O)C(C=C(F)F)C(C)(O)O", "barrier": 51.4, "error": 0.9, "type": "addition"}, {"product": "CO/C(O)=C/C(CC(=O)O)C(F)F", "barrier": 52.4, "error": 0.9, "type": "addition"}]}


{"reactant": "CC(F)/N=N/C1=NNO1", "reactions_kcal_mol": [{"product": "CC(F)/N=N/C(=O)N=N", "barrier": 19.4, "error": 0.6, "type": "ring opening"}, {"product": "CC(F)/N=N/[C-]1[NH+]=NO1", "barrier": 47.3, "error": 0.6, "type": "[1,2] hydrogen shift"}, {"product": "C/C(F)=N\\NC1=NNO1", "barrier": 67.6, "error": 0.6, "type": "[1,3] hydrogen shift"}]}


{"reactant": "COC(=O)/C=C/Br.[N-]=[N+]=N", "reactions_kcal_mol": [{"product": "COC(=O)[C@@H]1N=NN[C@H]1Br", "barrier": 20.3, "error": 0.7, "type": "[3+2] cycloaddition"}, {"product": "COC(=O)[C@@H]1NN=N[C@H]1Br", "barrier": 21.5, "error": 0.7, "type": "[3+2] cycloaddition"}, {"product": "COC(=O)C(CBr)N=[N+]=[N-]", "barrier": 30.6, "error": 0.7, "type": "addition"}]}


{"reactant": "CC1C=CNO1.CC=C1OOO1", "reactions_kcal_mol": [{"product": "C/C=C(/[O-])OO[C@@H]1C=[NH+]O[C@@H]1C", "barrier": 6.3, "error": 2.2}, {"product": "C=CC1([C@@H]2C[C@@H](C)ON2)OOO1", "barrier": 35.6, "error": 0.8, "type": "addition"}, {"product": "C=CC1([C@@H]2C[C@H](C)ON2)OOO1", "barrier": 35.7, "error": 0.8, "type": "addition"}]}


{"reactant": "CC(N)(S)C(=O)Cl", "reactions_kcal_mol": [{"product": "CC([NH3+])([S-])C(=O)Cl", "barrier": 29.8, "error": 0.5, "type": "[1,3] hydrogen shift"}, {"product": "CC(=N)S.Cl.[C-]#[O+]", "barrier": 34.8, "error": 0.5}, {"product": "CC(=[NH2+])C([O-])=S.Cl", "barrier": 38.7, "error": 0.5, "type": "loss of hydrogen chloride"}, {"product": "C[C@@]1(N)S[C@@]1(O)Cl", "barrier": 44.5, "error": 0.5}, {"product": "C=C(N)C(=O)Cl.S", "barrier": 52.0, "error": 2.1, "type": "loss of hydrogen sulfide"}, {"product": "CC1(S)NC1=O.Cl", "barrier": 54.7, "error": 0.5, "type": "loss of hydrogen chloride"}, {"product": "CC(=O)C(N)(S)Cl", "barrier": 84.0, "error": 0.5}]}


{"reactant": "C1=CCC=C1.COC(=O)/C=C\\S(C)=O", "reactions_kcal_mol": [{"product": "COC(=O)C(CS(C)=O)C1C=CC=C1", "barrier": 27.6, "error": 1.0, "type": "addition"}]}